Easiest reactions found, calculated (electronic energies, gas phase; products apart; closed-shell steps only; from a machine-learned potential)

C=CC(C)N/C=C\[N+](=O)[O-]

| product | reaction energy (eV) | barrier (eV) | kind |
|---|---|---|---|
| C=CC(C)/N=C/C=[N+](/[O-])O | 0.49 ± 0.03 | 0.55 ± 0.03 | [1,5] hydrogen shift |
| C=CC(C)NC=C=[N+]([O-])O | 2.04 ± 0.03 | 2.69 ± 0.03 | [1,3] hydrogen shift |
| C=CC(C)O/[N+]([O-])=C\C=N | 0.80 ± 0.03 | 3.03 ± 0.03 | [1,5] shift of a group |

CC1(CO)CCCC1

| product | reaction energy (eV) | barrier (eV) | kind |
|---|---|---|---|
| C=O.CC1CCCC1 | 0.88 ± 0.01 | 3.95 ± 0.01 | loss of formaldehyde |
| C=C(C)CCCCO | 0.66 ± 0.01 | 4.47 ± 0.09 |  |

CC(N)/C(=N\C(=S)Cl)C(F)=S

| product | reaction energy (eV) | barrier (eV) | kind |
|---|---|---|---|
| C/C(N)=C(\N=C=S)C(F)=S.Cl | -0.91 ± 0.03 | 1.42 ± 0.03 | loss of hydrogen chloride |

C=CC(N/C=C/C1CCC1)SC

| product | reaction energy (eV) | barrier (eV) | kind |
|---|---|---|---|
| C=C/C=N/C=C/C1CCC1.CS | 0.58 ± 0.04 | 2.01 ± 0.09 | loss of methanethiol |
| C=CC=S.CC(C=N)C1CCC1 | 0.44 ± 0.04 | 3.92 ± 0.04 |  |

C#CCC(C=C)NC=C

| product | reaction energy (eV) | barrier (eV) | kind |
|---|---|---|---|
| C#CC/C=C/CCC=N | -0.29 ± 0.03 | 1.48 ± 0.03 | [3,3] sigmatropic shift |
| C#CCC(C=C)/N=C/C | -0.23 ± 0.03 | 2.78 ± 0.03 | [1,3] hydrogen shift |
| C#CC[C@H]1N=CC[C@H]1C | -1.06 ± 0.03 | 3.13 ± 0.03 |  |

CC1=C(C(P)=S)C(N)(O)OC1

| product | reaction energy (eV) | barrier (eV) | kind |
|---|---|---|---|
| C/C(CO)=C(/C(N)=O)C(P)=S | -0.25 ± 0.03 | 1.45 ± 0.03 |  |
| CC1=C(C(=P)S)C(N)(O)OC1 | -0.02 ± 0.03 | 1.56 ± 0.03 | [1,3] hydrogen shift |
| CC1=C(C(P)=S)C(=O)OC1.N | -0.19 ± 0.03 | 1.60 ± 0.03 | loss of ammonia |
| CC1=C(C(P)=S)C(=N)OC1.O | 0.25 ± 0.03 | 1.87 ± 0.03 | loss of water |
| Cc1coc(N)c1C(P)=S.O | -0.22 ± 0.03 | 2.21 ± 0.03 | loss of water |
| C/C(CO)=C(/C(=N)O)C(P)=S | 0.48 ± 0.03 | 2.25 ± 0.03 |  |
| C/C(=C\C(P)=S)COC(N)=O | -0.47 ± 0.03 | 2.38 ± 0.03 |  |

CCC(C)(OC)OOOC

| product | reaction energy (eV) | barrier (eV) | kind |
|---|---|---|---|
| C=C(CC)OOOC.CO | 1.03 ± 0.02 | 3.06 ± 0.02 | loss of methanol |

C[SiH2]OC(C)(CF)CS

| product | reaction energy (eV) | barrier (eV) | kind |
|---|---|---|---|
| C[Si@H]1O[C@@](C)(CF)CS1.[H][H] | -0.37 ± 0.03 | 1.95 ± 0.03 | loss of hydrogen |
| C=C(CF)CS.C[SiH2]O | 0.75 ± 0.03 | 2.93 ± 0.03 |  |
| C/C(=C\F)CS.C[SiH2]O | 0.63 ± 0.03 | 2.94 ± 0.03 |  |
| C[SiH2]OCC(C)(S)CF | 0.12 ± 0.03 | 2.98 ± 0.03 |  |
| C[SiH](F)OC(C)(C)CS | -2.61 ± 0.03 | 3.28 ± 0.03 |  |
| C=S.C[SiH2]OC(C)CF | 1.26 ± 0.03 | 3.66 ± 0.03 |  |
| CC(CF)C[SH+][SiH](C)[O-] | 0.37 ± 0.03 | 3.70 ± 0.03 |  |